[R]CBr with cyanomethanide (substitution at carbon): calculated barriers against R (gas phase, electronic energies; relative to the pair in contact; products in contact; lowest routes found; from a machine-learned potential, ±0.6 kcal/mol)

R = 2-oxopropyl: CC(=O)CCBr.[CH2-]C#N → CC(=O)CCCC#N.[Br-]

R,barrier / kcal/mol,reaction energy / kcal/mol
4-cyanophenyl,0.5,-62.2
isopropenyl,1.9,-62.0
ethynyl,3.1,-64.0
methoxy,3.3,-56.7
2-furyl,3.5,-59.1
isopropyl,6.6,-59.5
2-oxopropyl,6.8,-58.0
cyclopropyl,7.2,-59.7
chloro,7.6,-65.7
difluoromethyl,8.7,-59.9
methylsulfinyl,11.3,-63.0